Loss of isocyanic acid: 12 computed examples (electronic energies, gas phase; products apart; closed-shell steps only; from a machine-learned potential, ±0.7 kcal/mol)

reaction energy in kcal/mol
N#Cc1ccc(/C=C(/O)CC(N)=O)cc1>>C/C(O)=C\c1ccc(C#N)cc1.N=C=O  18
CP(C)/C=C(/O)CC(N)=O>>C/C(O)=C\P(C)C.N=C=O  18
NC(=O)/C=C(\O)CC(N)=O>>C=C(O)CC(N)=O.N=C=O  28
NC(=O)C/C(O)=C\CF>>C=C(O)CCF.N=C=O  19
CCC(=N)PC(N)=O>>CCC(=N)P.N=C=O  20
CCN(OC#N)C(C)C>>CCN=C(C)C.N=C=O  -47
C/C(O)=C\C(N)=O>>C=C(C)O.N=C=O  19
CP(C)/C=C(/O)CC(N)=O>>C=C(O)CP(C)C.N=C=O  22
N#Cc1ccc(/C=C(\O)CC(N)=O)cc1>>C/C(O)=C/c1ccc(C#N)cc1.N=C=O  19
CC[C@H]([C@H](C)O)[C@H](N)OC#N>>CC/C(=C\N)C(C)O.N=C=O  -5
CCN(OC#N)C(C)C>>C/C=N/C(C)C.N=C=O  -48
C=C(O)CC(N)=O>>C=C(C)O.N=C=O  17